Computed barriers and reaction energies (gas phase, electronic energies; products apart; ±0.7 kcal/mol)

CO/C=N/P(N)N(/C=[CH:2]/Cl)[OH:1] → CO/C=N/P(N)/[N+](=C/[CH2:2]Cl)[O-:1] ([1,4] hydrogen shift): broken O1–H3; formed C2–H3; barrier 32.3 kcal/mol, reaction energy -3.5 kcal/mol

CO/C=N/P(N)[N:1]([OH:2])/[CH:3]=C/Cl → CO/C=N/P(N)[N:1]=[C:3]=CCl.[OH2:2] (loss of water): broken N1–O2, C3–H4; formed O2–H4; barrier 71.3 kcal/mol, reaction energy -13.9 kcal/mol

CCNS[C:1]1(ON)C=C[CH2:2]1 → CCNS/[C:1](=C\C=[CH2:2])ON (ring opening): broken C1–C2; barrier 35.8 kcal/mol, reaction energy -9.8 kcal/mol

CCNS[C:1]1([O:2][NH2:3])C=[CH:4]C1 → CCNS[C:1]1=C[CH2:4]C1.[O:2]=[NH:3] (fragmentation): broken C1–O2, N3–H5; formed C4–H5; barrier 48.7 kcal/mol, reaction energy 23.9 kcal/mol

CN[C@](C)(SC)[C@@H:1]([F:2])[SH:3] → CNC(C)(SC)[CH:1]=[S:3].[FH:2] (loss of hydrogen fluoride): broken C1–F2, S3–H4; formed F2–H4; barrier 45.1 kcal/mol, reaction energy 5.3 kcal/mol

C[NH:1][C@@:2](C)([C@@H](F)S)[S:3]C → C/[N:1]=[C:2](/C)C(F)S.C[SH:3] (loss of methanethiol): broken N1–H4, C2–S3; formed S3–H4; barrier 46.7 kcal/mol, reaction energy 16.4 kcal/mol

CN[C@:1](C)([S:2]C)[C@@H:3](F)S → CN/[C:1](C)=[C:3](/F)S.C[SH:2] (loss of methanethiol): broken C1–S2, C3–H4; formed S2–H4; barrier 49.9 kcal/mol, reaction energy 18.5 kcal/mol

CN[C@:1](C)(SC)[C@@H:2](F)[SH:3] → CN[CH:1](C)SC.F[CH:2]=[S:3] (fragmentation): broken C1–C2, S3–H4; formed C1–H4; barrier 74.5 kcal/mol, reaction energy 19.8 kcal/mol